Calculated reactions, lowest barriers found (gas phase, no zero-point energy; products apart; closed-shell steps only; ±0.6 kcal/mol)

Reactant: BC(=C)[SiH](C)C(C)C
Product: CC(C)[Si@@H](C)[C@H]1BC1
Barrier: 44.3 kcal/mol
Reaction energy: 7.4 kcal/mol

Reactant: BC(=C)[SiH](C)C(C)C
Product: BC[C@@H](C)[Si@@H](C)C=C
Barrier: 47.1 kcal/mol
Reaction energy: 1.7 kcal/mol

Reactant: BC(=C)[SiH](C)C(C)C
Product: B/C(C)=[SiH]\C.C=CC
Barrier: 51.1 kcal/mol
Reaction energy: 38.4 kcal/mol

Reactant: BC(=C)[SiH](C)C(C)C
Product: B/C(C)=[SiH]/C.C=CC
Barrier: 51.9 kcal/mol
Reaction energy: 38.4 kcal/mol

Reactant: BC(=C)[SiH](C)C(C)C
Product: B[C@@H]1CC[C@H](C)[Si@H]1C
Barrier: 77.0 kcal/mol
Reaction energy: -17.8 kcal/mol

Reactant: BC(=C)[SiH](C)C(C)C
Product: B[C@@H]1CC[C@H](C)[Si@@H]1C
Barrier: 78.3 kcal/mol
Reaction energy: -17.0 kcal/mol

---

Reactant: CC1(N)CCN/C1=N\N
Product: CC1(N)CCN/C1=[NH+]\[NH-]
Barrier: 64.5 kcal/mol
Reaction energy: 27.6 kcal/mol

Reactant: CC1(N)CCN/C1=N\N
Product: CC1=C(N=N)NCC1.N
Barrier: 87.2 kcal/mol
Reaction energy: 25.7 kcal/mol

Reactant: CC1(N)CCN/C1=N\N
Product: CCN/C(=N\N)C(C)=N
Barrier: 102.0 kcal/mol
Reaction energy: 9.2 kcal/mol

Reactant: CC1(N)CCN/C1=N\N
Product: C=N/C(=N\N)C(C)(C)N
Barrier: 110.2 kcal/mol
Reaction energy: 21.7 kcal/mol

---

Reactant: C=CC/C(=N/Cl)N(CC)CC
Product: C=C/C=C(\NCl)N(CC)CC
Barrier: 46.5 kcal/mol
Reaction energy: 5.6 kcal/mol

---

Reactant: O[C@@H]1[C@H]2ON[C@@H]1O2
Product: O=CC(O)/C=[NH+]\[O-]
Barrier: 15.9 kcal/mol
Reaction energy: -18.6 kcal/mol

---

Reactant: CCC1(CN)NC(=O)O1
Product: CCC(=N)CN.O=C=O
Barrier: 31.0 kcal/mol
Reaction energy: -7.4 kcal/mol

Reactant: CCC1(CN)NC(=O)O1
Product: CCC(=O)CN.N=C=O
Barrier: 40.6 kcal/mol
Reaction energy: 7.8 kcal/mol

Reactant: CCC1(CN)NC(=O)O1
Product: CCC1(O)CNC(=O)N1
Barrier: 46.1 kcal/mol
Reaction energy: -20.4 kcal/mol

---

Reactant: CCC(O)(S)NC
Product: CCC(=O)NC.S
Barrier: 20.1 kcal/mol
Reaction energy: -8.4 kcal/mol

Reactant: CCC(O)(S)NC
Product: CCC(O)([S-])[NH2+]C
Barrier: 25.0 kcal/mol
Reaction energy: 9.7 kcal/mol

Reactant: CCC(O)(S)NC
Product: CCC(=S)NC.O
Barrier: 37.2 kcal/mol
Reaction energy: -5.8 kcal/mol

Reactant: CCC(O)(S)NC
Product: CCC(=O)S.CN
Barrier: 37.6 kcal/mol
Reaction energy: 3.2 kcal/mol

Reactant: CCC(O)(S)NC
Product: CC/C(S)=N/C.O
Barrier: 48.1 kcal/mol
Reaction energy: 4.8 kcal/mol